Isomers by computed energy, kcal/mol (gas phase, electronic energies; best shapes found)

| isomer | energy |
|---|---|
| CC(N)C[SiH2]F | 0.0 |
| C[SiH2]C(N)CF | 46.1 ± 0.4 |
| NC(CF)C[SiH3] | 51.7 ± 0.4 |
| [NH3+]C([CH-]F)C[SiH3] | 120.3 ± 0.5 |

| isomer | energy |
|---|---|
| CC(=O)N/C=C(/C)c1ccc(F)cc1 | 0.0 |
| CC(=O)/N=C/C(C)c1ccc(F)cc1 | 10.3 ± 1.0 |
| CC(=O)N[C@H]1C[C@@H]1c1ccc(F)cc1 | 12.2 ± 1.0 |
| C/C(O)=N\[C@H]1C[C@@H]1c1ccc(F)cc1 | 24.1 ± 1.0 |

| isomer | energy |
|---|---|
| C=CC(=C/O)/C(Br)=N/S | 0.0 |
| C=C/C(C=O)=C(\Br)NS | 3.9 ± 0.6 |
| OC1CC=C1/C(Br)=N/S | 12.9 ± 0.6 |

| isomer | energy |
|---|---|
| CC(S)C=O | 0.0 |
| O=CCCS | 1.0 ± 0.3 |
| CC(O)C=S | 7.1 ± 0.3 |
| O/C=C/CS | 9.5 ± 0.3 |
| OCCC=S | 10.4 ± 0.3 |
| OC/C=C/S | 12.9 ± 0.3 |
| O[C@H]1C[C@@H]1S | 20.0 ± 0.3 |